Isomers by computed energy, kcal/mol (gas phase, no zero-point energy; best shapes found; ±0.5 kcal/mol)

isomer,energy
CC1CSC=C1Cl,0.0
CSC=C=C(C)Cl,29.9
CC#CC(Cl)SC,34.0
CSC1C(C)=C1Cl,50.0